Calculated relative energies of isomers, kcal/mol (gas phase, no zero-point energy; best shapes found; from a machine-learned potential, ±0.6 kcal/mol)

C=C/C(F)=N/[Si](C)(N)O  0.0
C=C/C(F)=N\[Si](C)(N)O  0.8
C[Si](N)(O)N1CC=C1F  25.8
C[Si](N)([O-])[N+]1=C(F)CC1  42.8
C[Si](N)(O)[N+]1=CC[C-]1F  59.2

---

O=C1CSCCC12CC=C[SiH2]2  0.0
C1=C2O[C@H]3C[SiH2][C@]2(CCS1)C3  3.2
CCC1(C(=O)C=S)CC=C[SiH2]1  23.9
O=CCSCCC1=CC=C[SiH2]1  24.3
C=C(O)C1(CC=S)CC=C[SiH2]1  29.4
O=CCSCCC1=[SiH]C=CC1  47.0

---

C=C1C=NC(C)(C)C1  0.0
C=C=CCN=C(C)C  35.9
C#CCC(C)(C)N=C  39.5
CC1(C)CC2=CCN21  60.8

---

CC(CNP=O)/C(F)=N/O  0.0
O/N=C(\F)C1CNP(O)C1  1.7
ON/C(F)=C1/CNP(O)C1  16.1
C=NP(O)C/C=C(/F)NO  33.9
O/N=C(\F)C1[CH-]P(O)[NH2+]C1  46.5

---

F[C@@H]1[C@H]([SiH2]S)CS[C@H]1Br  0.0
[S-][SiH2][F+][C@@H]1CCS[C@H]1Br  18.9
F[C@@H](C=S)[C@@H](CBr)[SiH2]S  21.6
C=C([SiH2]S)[C@@H](F)[C@@H](S)Br  22.6

---

C[C@H]1P[C@]1(S)C=S  0.0
CC(P)C(=S)C=S  0.7
C[C@H](P)[C@H]1SC1=S  1.7
C[C@H]1P[C@@]1(S)C=S  2.4
CC(P)C(S)=C=S  7.5